Easiest reactions found, calculated (gas phase, no zero-point energy; products apart, ions in contact; ±0.02 eV)

reaction, barrier, reaction energy (eV)
C[Si@@H](N)[C@@](C)(O)S>>C[C@@H](S)[Si@](C)(N)O,1.62,-1.93
C[Si@@H](N)[C@@](C)(O)S>>CC(=S)[SiH](C)N.O,1.73,+0.47
C[Si@@H](N)[C@@](C)(O)S>>CC(=O)[SiH](C)N.S,1.81,+0.62
C[Si@@H](N)[C@@](C)(O)S>>CC(C)(O)[SiH](N)S,2.06,-0.65
C[Si@@H](N)[C@@](C)(O)S>>C=C(O)[SiH](C)N.S,2.41,+0.82
C[Si@@H](N)[C@@](C)(O)S>>C[C@@]1(S)O[Si@]1(C)N.[H][H],2.48,+0.67
N=C(S)C(Br)=C=C=C=O>>NC(=S)C(Br)=C=C=C=O,1.16,-0.55
N=C(S)C(Br)=C=C=C=O>>N=C=C(Br)C#CC(=O)S,2.16,+0.10
N=C(S)C(Br)=C=C=C=O>>N#CS.O=C=CC#CBr,2.20,+0.68
N=C(S)C(Br)=C=C=C=O>>N=C=S.O=C=C=C=CBr,2.22,+0.40
N=C/C(Cl)=C(/Cl)CCl>>N/C=C(Cl)\C(Cl)=C\Cl,1.29,+0.01
C[C@@](N)(S)[C@@](N)(F)Cl>>CC(N)(S)C(=[NH2+])F.[Cl-],1.25,+1.21
C[C@@](N)(S)[C@@](N)(F)Cl>>C[C@@]([NH3+])([S-])[C@@](N)(F)Cl,1.51,+0.74
C[C@@](N)(S)[C@@](N)(F)Cl>>CC(N)(S)C(=N)Cl.F,1.88,+0.55
C[C@@](N)(S)[C@@](N)(F)Cl>>C=C(N)C(N)(F)Cl.S,1.92,+0.91
CS[C@@]1(N)C(C)=C[C@H](C)N1C>>CS.Cc1cc(C)n(C)c1N,1.07,+0.07
CS[C@@]1(N)C(C)=C[C@H](C)N1C>>C/C=C/C(C)N(C)C(=N)SC,4.41,+0.42
C/C=C/C(C)(CC)C(=S)C=O>>C=C[C@@H]1[C@](C)(CC)[C@]1(S)C=O,2.01,+0.28
C/C=C/C(C)(CC)C(=S)C=O>>CC[C@@H]1C(=O)C(=S)[C@@]1(C)CC,2.21,-0.22
C/C=C/C(C)(CC)C(=S)C=O>>CC=C=C(C)CC.O=CC=S,3.12,+1.55